Calculated reactions, lowest barriers found (gas phase, no zero-point energy; products apart; closed-shell steps only)

CC1NPC/C(=C(/F)NP)S1

| product | barrier (kcal/mol) | reaction energy (kcal/mol) | kind |
|---|---|---|---|
| C[C@@H]1NPCC(=S)[C@@]1(F)NP | 40.0 ± 0.8 | -6.3 ± 0.8 | [1,3] shift of a group |
| C/C=N/PC/C(S)=C(/F)NP | 41.5 ± 0.8 | +12.8 ± 0.8 |  |
| C/C=N/PCC(=S)C(F)NP | 43.6 ± 0.8 | +11.4 ± 0.8 |  |
| CC1NPCC(=C=NP)S1.F | 52.5 ± 0.8 | +16.9 ± 0.8 | loss of hydrogen fluoride |
| C[C@@H]1N[P-]CC([C@@H](F)NP)=[S+]1 | 52.8 ± 2.2 | +36.9 ± 2.2 | [1,4] hydrogen shift |
| CC(N)S/C(C=P)=C(\F)NP | 64.2 ± 0.8 | +22.2 ± 0.8 |  |
| C=CS/C(CPN)=C(\F)NP | 77.8 ± 0.8 | +18.7 ± 0.8 |  |

* * *

C[C@@]1(N=C=O)[C@@H]2S[C@@]21Br

| product | barrier (kcal/mol) | reaction energy (kcal/mol) | kind |
|---|---|---|---|
| C/C(=C\C(=S)Br)N=C=O | 29.4 ± 0.6 | -31.7 ± 0.6 |  |
| C/C(N=C=O)=C(/Br)C=S | 30.7 ± 0.6 | -29.3 ± 0.6 |  |
| C/C(N=C=O)=C(\Br)C=S | 33.2 ± 2.1 | -29.3 ± 0.7 |  |
| C/C(=N/[C-]=O)C1=C[S+]1Br | 36.4 ± 2.1 | +16.0 ± 0.7 |  |
| CC1=NC(=O)[C@@H]2S[C@]12Br | 45.4 ± 0.6 | -30.3 ± 0.6 | [1,3] shift of a group |

* * *

O=C(/C=C/CO)CO

| product | barrier (kcal/mol) | reaction energy (kcal/mol) | kind |
|---|---|---|---|
| OC/C=C/C1(O)CO1 | 55.9 ± 0.3 | +22.8 ± 0.3 |  |
| C=O.O=C=CCCO | 63.1 ± 0.3 | +26.8 ± 0.3 | loss of formaldehyde |
| O=C1COC(CO)C1 | 66.2 ± 0.3 | -8.5 ± 0.3 |  |
| O/C=C/C=C(\O)CO | 68.3 ± 0.3 | +7.0 ± 0.3 | [1,5] hydrogen shift |
| O=C(CO)CC1CO1 | 70.9 ± 0.3 | +12.4 ± 0.3 |  |
| OCC=C=C(O)CO | 75.4 ± 0.3 | +27.7 ± 0.3 | [1,3] hydrogen shift |
| O=C1COC1CCO | 77.0 ± 0.3 | +11.7 ± 0.3 |  |
| C=CC(=O)CO.C=O | 96.2 ± 0.4 | +20.9 ± 0.3 | loss of formaldehyde |
| C=O.O=C/C=C/CO | 107.6 ± 0.3 | +25.5 ± 0.3 | loss of formaldehyde |

* * *

CC(N)=C=C(N)C(C)N

| product | barrier (kcal/mol) | reaction energy (kcal/mol) | kind |
|---|---|---|---|
| C/C(N)=C\[C@@]1(N)N[C@H]1C | 42.2 ± 0.6 | -2.5 ± 0.6 |  |
| CC([NH3+])=C=C([NH-])C(C)N | 42.3 ± 0.6 | +40.4 ± 0.6 | [1,5] hydrogen shift |
| CC([NH-])=C=C([NH3+])C(C)N | 42.6 ± 0.6 | +34.4 ± 0.6 | [1,5] hydrogen shift |
| CC(=N)/C=C(\N)C(C)N | 47.9 ± 0.6 | -29.3 ± 0.6 | [1,3] hydrogen shift |
| C=C([NH3+])/[C-]=C(/N)C(C)N | 76.8 ± 0.6 | +57.1 ± 0.6 | [1,3] hydrogen shift |
| CC(=N)C#CN.CCN | 84.9 ± 0.6 | +24.4 ± 0.6 |  |
| C.CC(N)C(=N)C#CN | 96.8 ± 0.7 | +19.0 ± 0.6 | loss of methane |